[R]COCOC with bromide (substitution at carbon): computed barriers against R (gas phase, no zero-point energy; relative to the pair in contact; products in contact; lowest routes found; ±0.7 kcal/mol)

R = nitro: COCOC[N+](=O)[O-].[Br-] → COCBr.O=[N+]([O-])C[O-]

| R | barrier (kcal/mol) | reaction energy (kcal/mol) |
|---|---|---|
| nitro | 36.2 | +29.0 |
| 4-pyridyl | 43.0 | +38.5 |
| methylthio | 44.1 | +37.5 |
| fluoromethyl | 45.1 | +39.8 |
| dimethylphosphino | 45.6 | +41.4 |
| 4-fluorophenyl | 48.1 | +41.7 |
| methoxymethyl | 51.7 | +46.9 |